Isomers, calculated energies in eV (electronic energies, gas phase; best shapes found; machine-learned potential, ±0.03 eV)

N=C[C@]12CCC[C@H]1O2  0.00
CCCC(=C=N)C=O  0.00
N=C=C1CCCC1O  0.02
N=C=C1CCC(O)C1  0.05
N=C=CCCCC=O  0.35
O[C@H]1CCC[C@@]12C=N2  0.72
NC#CCCCC=O  0.80

CC(C)CNNC(N)=O  0.00
CC(C)(CNN)C(N)=O  0.23
CC1(C)CN(N)C1(N)O  1.12

O=C(NO)N(O)C[SiH3]  0.00
NOC(=O)N(O)C[SiH3]  0.11
O/N=C(\O)N(O)C[SiH3]  0.48
O/N=C(/O)N(O)C[SiH3]  0.69
[O-]N(C[SiH3])/C(O)=[NH+]\O  0.82
ON(C[SiH3])C1(O)NO1  1.19

C=CC(=N)C(F)CC=N  0.00
C=CC1=NNCCC1F  0.04
C=C=C1NNCCC1F  1.31
C=C=C(NN=C)C(C)F  1.68
C=C=C=NNCCCF  2.20
C=C=C1N[NH2+]C[CH-]C1F  4.18

CC(=O)O[C@@H](N)[C@H](C)C(C)=S  0.00
C=C(S)[C@@H](C)[C@H](N)OC(C)=O  0.26
C=C(SC(C)=O)[C@@H](C)[C@H](N)O  0.53
C=C1S[C@](C)(O)O[C@@H](N)[C@@H]1C  0.53
C=C(O)O[C@@H](N)[C@H](C)C(C)=S  1.25

C=C(C)C(=C)OC(C)F  0.00
CC1=C(OC(C)F)CC1  0.33
C=C=C(CC)OC(C)F  0.77